Calculated reactions, lowest barriers found (electronic energies, gas phase; products apart)

**C[C@H]1C(=O)[C@H](N)[C@H]1Cl**
- C/C=C\Cl.NC=C=O: barrier 47.0 ± 0.6 kcal/mol; energy change 31.7 ± 0.6 kcal/mol  (retro-[2+2] cycloaddition)
- C[C@@H]1[C@H](Cl)[C@]1(N)C=O: barrier 49.0 ± 0.6 kcal/mol; energy change 7.9 ± 0.6 kcal/mol
- CC=C=O.N/C=C/Cl: barrier 54.7 ± 0.6 kcal/mol; energy change 25.9 ± 0.6 kcal/mol  (retro-[2+2] cycloaddition)
- C=C[C@H](Cl)[C@@H](N)C=O: barrier 74.6 ± 0.6 kcal/mol; energy change 5.0 ± 0.6 kcal/mol
- C[C@@]1(C=O)[C@H](N)[C@H]1Cl: barrier 74.8 ± 0.6 kcal/mol; energy change 7.5 ± 0.6 kcal/mol
- CC1=C(O)[C@H](N)[C@H]1Cl: barrier 75.7 ± 0.6 kcal/mol; energy change 7.7 ± 0.6 kcal/mol
- CC(=C\Cl)/C(O)=C/N: barrier 79.4 ± 2.1 kcal/mol; energy change 0.5 ± 0.6 kcal/mol